Lowest calculated barriers found (gas phase, electronic energies; reactants and products apart; closed-shell steps only; machine-learned potential)

Reactions of C=C/C(S)=C(\OCC)C(N)=O

| product | barrier (kcal/mol) | reaction energy (kcal/mol) |
|---|---|---|
| C=CC(=S)/C(OCC)=C(/N)O | 5.3 ± 0.8 | 4.1 ± 0.8 |


Reactions of C=C=C(F)C=N.PN1OC1=C=S

| product | barrier (kcal/mol) | reaction energy (kcal/mol) |
|---|---|---|
| C=C(C(=S)C1=[N+](P)O1)/C(F)=C\[NH-] | 4.9 ± 0.8 | -29.3 ± 2.2 |


Reactions of C/C=C1/CSCO1

| product | barrier (kcal/mol) | reaction energy (kcal/mol) |
|---|---|---|
| C=S.CC1CC1=O | 66.2 ± 0.6 | 48.5 ± 0.5 |
| C=C(CC)OC=S | 70.0 ± 2.1 | 7.1 ± 0.5 |
| C/C=C(/C)OC=S | 70.3 ± 2.1 | 4.0 ± 0.5 |
| C=CC(=C)OCS | 70.8 ± 2.1 | 16.0 ± 0.5 |
| CC=C=CSCO | 87.4 ± 0.5 | 23.7 ± 0.5 |


Reactions of C=C1[C]N(C(C)O)O1.OP1CC=C1Cl

| product | barrier (kcal/mol) | reaction energy (kcal/mol) |
|---|---|---|
| C=C1ON([C@@H](C)O)[C@H]1OP1CC=C1Cl | 2.7 ± 1.0 | -50.0 ± 1.0 |


Reactions of CC(=O)CNN.[SiH3]C1=CCO1

| product | barrier (kcal/mol) | reaction energy (kcal/mol) |
|---|---|---|
| C=C(CNN)OC1([SiH3])CCO1 | 35.2 ± 0.8 | -5.5 ± 0.8 |
| CC(=O)CNN[C@@H]1CO[C@H]1[SiH3] | 82.6 ± 0.8 | -19.9 ± 0.8 |


Reactions of C[C@@H]1OCN1C#C[C@H](F)PN

| product | barrier (kcal/mol) | reaction energy (kcal/mol) |
|---|---|---|
| C=COCN=C=CC(F)PN | 39.2 ± 0.8 | -15.4 ± 0.8 |


Reactions of C1=NC2PN2C1.FC1=CN=CC1

| product | barrier (kcal/mol) | reaction energy (kcal/mol) |
|---|---|---|
| F[C@@]12C=N[C@@H](C1)N1[C@H]3PN3C[C@@H]12 | 17.4 ± 0.8 | -21.2 ± 0.8 |
| F[C@@]1(P2[C@H]3N=CCN32)C=NCC1 | 25.7 ± 0.9 | -28.9 ± 0.8 |
| F[C@@]1([C@@]23N=CCN2P3)C=NCC1 | 48.5 ± 0.9 | -29.0 ± 0.8 |
| F[C@@H]1C=N[C@@H]([C@]23N=CCN2P3)C1 | 50.5 ± 0.9 | -29.2 ± 0.8 |


Reactions of C=C[SiH]1CN(C)CCC1=O

| product | barrier (kcal/mol) | reaction energy (kcal/mol) |
|---|---|---|
| C=C[Si-]1C[N+]1(C)CCC=O | 63.9 ± 0.7 | 29.8 ± 0.7 |
| C=C[SiH]1CN(C)CC=C1O | 65.9 ± 0.7 | 4.1 ± 0.7 |
| CN1CCC(=O)[Si]2(CC2)C1 | 66.6 ± 0.7 | 8.6 ± 0.7 |
| C=C[Si]1(C)C(=O)CCN1C | 74.1 ± 0.7 | -29.1 ± 0.7 |
| C=C[Si](=C=O)CN(C)CC | 79.2 ± 0.8 | 29.3 ± 0.7 |


Reactions of COC(C=C=NN)SSC

| product | barrier (kcal/mol) | reaction energy (kcal/mol) |
|---|---|---|
| C=O.CSS/C=C/C=N\N | 46.2 ± 0.7 | -3.2 ± 0.7 |
| COC(/C=C/N=N)SSC | 59.2 ± 0.7 | -9.8 ± 0.7 |
| COC(CC#[N+][NH-])SSC | 62.3 ± 0.7 | 10.6 ± 0.7 |


Reactions of CC(=N)C(Cl)Cl.SNC1=CCN1

| product | barrier (kcal/mol) | reaction energy (kcal/mol) |
|---|---|---|
| CC(N)(SNC1=CCN1)C(Cl)Cl | 25.9 ± 0.8 | -21.5 ± 0.8 |


Reactions of C=C(CC)C(=O)C#CC

| product | barrier (kcal/mol) | reaction energy (kcal/mol) |
|---|---|---|
| C=C=C=C(O)C(=C)CC | 60.2 ± 0.4 | 17.5 ± 0.4 |
| C=C=CC.CC=C=C=O | 68.8 ± 0.4 | 44.7 ± 0.4 |
| C=C1CCC(C)C1=C=O | 79.9 ± 0.4 | -23.0 ± 0.4 |


Reactions of C[C@@H]1[C@H](O)C=N[C@H](S)C1(C)C

| product | barrier (kcal/mol) | reaction energy (kcal/mol) |
|---|---|---|
| C[C@@H]1[C@H](O)C=[NH+][C@H]([S-])C1(C)C | 29.4 ± 0.8 | 17.9 ± 0.8 |
| CC(C)[C@H](C)[C@H](O)/C=N\C=S | 79.0 ± 0.8 | 13.9 ± 0.8 |
| C[C@@H]1[C@H](O)[C]N[C@H](S)C1(C)C | 80.0 ± 0.8 | 31.1 ± 0.8 |
| C[C@@H]1C=C=N[C@H](S)C1(C)C.O | 88.1 ± 0.8 | 47.8 ± 0.8 |
| CCC(C)(C)C(S)/N=C\C=O | 92.5 ± 0.8 | 12.9 ± 0.8 |